Calculated reaction path (gas phase, electronic energies; from a machine-learned potential, ±0.6 kcal/mol)

CCC(O)(CS)CBr → CC/C(=C/S)CBr.O (loss of water)

19
reactant, positions in Å
C 0.40 2.14 0.63
C -0.58 1.05 0.24
C 0.05 -0.33 0.04
O 0.62 -0.79 1.27
C -1.04 -1.30 -0.42
S -0.50 -3.01 -0.67
C 1.25 -0.32 -0.89
Br 0.81 0.33 -2.67
H 1.06 2.39 -0.20
H -0.13 3.05 0.91
H 1.02 1.83 1.47
H -1.11 1.33 -0.68
H -1.35 0.94 1.01
H -0.01 -0.62 1.97
H -1.45 -0.98 -1.38
H -1.85 -1.29 0.31
H 0.05 -3.16 0.54
H 2.02 0.34 -0.50
H 1.63 -1.32 -1.02

19
transition state, 67.3 kcal/mol above the reactant
C 0.34 2.19 0.40
C -0.64 1.12 -0.06
C -0.08 -0.26 -0.21
O 0.45 -0.73 1.59
C -1.01 -1.35 -0.23
S -0.64 -2.84 -1.14
C 1.30 -0.41 -0.78
Br 1.19 0.04 -2.67
H 1.12 2.36 -0.34
H -0.18 3.13 0.55
H 0.82 1.91 1.34
H -1.04 1.39 -1.04
H -1.50 1.06 0.61
H 0.19 -0.10 2.28
H -2.05 -1.06 -0.24
H -0.51 -1.36 1.04
H -0.52 -3.67 -0.09
H 2.01 0.28 -0.34
H 1.64 -1.43 -0.72

19
product, 9.1 kcal/mol relative to the reactant
C -0.01 2.24 0.49
C -0.88 1.38 -0.42
C -0.38 -0.03 -0.56
O 1.64 -1.31 1.79
C -1.14 -1.07 -0.20
S -0.66 -2.76 -0.36
C 1.00 -0.23 -1.10
Br 1.07 0.29 -2.99
H 0.97 2.41 0.06
H -0.47 3.22 0.63
H 0.12 1.77 1.46
H -0.94 1.83 -1.41
H -1.90 1.34 -0.03
H 2.25 -1.86 2.28
H -2.13 -0.91 0.20
H 0.99 -1.92 1.43
H -1.67 -3.26 0.35
H 1.73 0.40 -0.60
H 1.33 -1.26 -1.06

Changing bonds at start, saddle and product (Å; atoms numbered as listed): C3–O4 1.43, 1.94, 3.35; C5–H16 1.09, 1.36, 2.82; O4–H16 2.70, 1.28, 0.96